Computed reactions and their energies (electronic energies, gas phase; products apart; machine-learned potential)

From CN1CSN[C@H](F)[C@H]1BN

| product | reaction energy (kcal/mol) | kind |
|---|---|---|
| CN1CSN=CC1BN.F | +9 ± 1 | loss of hydrogen fluoride |
| C=[N+](C)[C@H](BN)[C@@H](F)N[S-] | +53 ± 2 | ring opening |
| CN(C=S)[C@H](BN)[C@H](N)F | -18 ± 1 |  |
| B=N.CN1CSNC(F)C1 | +34 ± 1 |  |
| CN(CBN)CS/N=C/F | +15 ± 1 |  |